Calculated reactions, lowest barriers found (gas phase, no zero-point energy; ±0.9 kcal/mol)

Reactions of CC12NC1C[O+]2[BH-]1C(=C=O)C1Cl
  C[C@@]12N[C@@H]1CC(=C=O)[C@H](Cl)BO2   ΔE = -71.5 kcal/mol, barrier 33.3 kcal/mol
  C=C/[NH+]=C(\C)O[BH-]1C(=C=O)C1Cl   ΔE = -53.8 kcal/mol, barrier 37.3 kcal/mol